Calculated relative energies of isomers, kcal/mol (gas phase, electronic energies; best shapes found; ±0.7 kcal/mol)

O=C1NCC1Oc1ccccc1 < OC1=NCC1Oc1ccccc1 < O=CN1CC1Oc1ccccc1 < OC1=C(Oc2ccccc2)CN1
0, 16, 18, 32

CS(=O)(=O)[C@H]1NC(=O)[C@H]1CF < CS(=O)(=O)[C@H]1N=C(O)[C@H]1CF < CS(=O)(=O)[C@@H]1[C@H](CF)N1C=O < CS(=O)(O)=CNC(=O)/C=C/F < C=S(=O)(O)C1NC(=O)C1CF < CS(=O)(O)=CNC(=O)/C=C\F < CS(=O)(O)=C1NC(=O)C1CF
0, 15, 24, 40, 45, 47, 53

CC[SiH](C)C1=CSCSC1 ≈ CC[SiH](C)/C=C1\CSCS1 < CC[SiH](C)C#CCCSS < CC[SiH](C)C#CCSCS
0, 0, 17, 25

N#CCC1CCOC(=O)N1 < N#CCC(CCO)N=C=O < N#C[C@H]1C(=O)N[C@@H]1CCO < N#C[C@H]1C(O)=N[C@@H]1CCO ≈ N#CC(=C=O)C(N)CCO
0, 14, 23, 38, 38

CP(C)C1CC(=O)N1 < CP(C)C1CC(O)=N1 < CP(C)C(N)C=C=O < CP1C[C@]2(O)C[C@H]1N2 < CP(C)C1CN1C=O < CP(C)C1C=C(O)N1 < C=C([O-])/[NH+]=C/P(C)C
0, 14, 16, 18, 21, 31, 32

C#CC[C@H]1C(=O)N[C@@H]1Br < C=C1C[C@H]2C(=O)N1[C@@H]2Br < C=C1C[C@H]2C(=N[C@@H]2Br)O1 < C#CC[C@H]1C(O)=N[C@@H]1Br
0, 7, 13, 16